Calculated start, saddle point and product (gas phase, no zero-point energy; machine-learned potential, ±0.8 kcal/mol)

CC(=O)N[C@H]1C=C[C@H](C#N)C=C1 → C.N#C[C@H]1C=C[C@H](N=C=O)C=C1 (loss of methane)

Start (Å)
C 1.24 0.91 -0.37
C 1.32 1.85 0.57
C 0.17 2.25 1.44
C -1.09 1.49 1.14
C -1.16 0.54 0.20
C -0.00 0.13 -0.66
C -0.08 3.70 1.34
N -0.27 4.84 1.27
N 0.27 -1.29 -0.52
C -0.43 -2.22 -1.24
C -0.13 -3.66 -0.91
O -1.22 -1.89 -2.10
H 2.11 0.66 -0.96
H 2.25 2.39 0.73
H 0.44 2.07 2.49
H -1.97 1.74 1.73
H -2.09 0.02 0.02
H -0.28 0.26 -1.71
H 0.79 -1.59 0.29
H 0.22 -4.15 -1.82
H -1.05 -4.14 -0.61
H 0.62 -3.78 -0.13

Saddle point (Å), 86.4 kcal/mol above the start
C 1.18 0.97 -0.39
C 1.28 1.89 0.56
C 0.11 2.31 1.42
C -1.16 1.58 1.09
C -1.24 0.66 0.14
C -0.09 0.24 -0.73
C -0.09 3.76 1.33
N -0.25 4.91 1.26
N 0.16 -1.21 -0.59
C -0.52 -2.06 -1.31
C 0.21 -3.70 -0.63
O -1.34 -2.22 -2.14
H 2.05 0.69 -0.97
H 2.22 2.38 0.75
H 0.37 2.11 2.47
H -2.03 1.84 1.68
H -2.18 0.16 -0.05
H -0.34 0.43 -1.77
H 0.52 -2.45 -0.21
H 0.58 -4.09 -1.57
H -0.72 -4.16 -0.32
H 0.97 -3.91 0.14

Product (Å), 15.7 kcal/mol from the start
C 1.06 0.59 -1.05
C 1.17 1.16 0.15
C -0.02 1.58 0.97
C -1.33 1.21 0.34
C -1.43 0.66 -0.87
C -0.25 0.35 -1.74
C 0.01 3.04 1.21
N -0.00 4.17 1.41
N -0.29 -1.04 -2.22
C -0.85 -2.01 -1.75
C 0.75 -2.41 1.44
O -1.34 -3.01 -1.41
H 1.95 0.27 -1.59
H 2.14 1.32 0.59
H 0.04 1.11 1.95
H -2.22 1.42 0.91
H -2.40 0.42 -1.28
H -0.28 0.97 -2.64
H 0.96 -1.39 1.72
H 1.03 -2.57 0.41
H -0.32 -2.61 1.56
H 1.31 -3.09 2.08

Bond lengths, start to saddle to product (Å; atoms in order): N9–H19 1.00, 1.35, 4.15; C10–C11 1.51, 1.92, 3.59; C11–H19 2.56, 1.34, 1.09